Isomers, calculated energies in kJ/mol (gas phase, electronic energies; best shapes found; from a machine-learned potential)

| isomer | energy |
|---|---|
| CP(C)C1C=COC=C1 | 0 |
| C=C/C(=C\C=O)P(C)C | 28 ± 3 |
| CP(C)[C@H]1C=C[C@H]1C=O | 73 ± 3 |

| isomer | energy |
|---|---|
| C/N=C(\Cl)OC(Br)CO | 0 |
| C=N[C@H](Cl)O[C@@H](Br)CO | 41 ± 3 |
| CN(Cl)[C@H]1OC[C@H](Br)O1 | 95 ± 3 |
| CN1O[C@H](CBr)O[C@H]1Cl | 118 ± 3 |
| CN(C=O)OCC(Cl)Br | 124 ± 3 |
| CN1OC[C@H](Br)O[C@H]1Cl | 134 ± 3 |

| isomer | energy |
|---|---|
| C=C[C@H](C)[C@H](C)[C@@H](C#N)CC | 0 |
| C=C[C@H](C)[C@H](C)C(=C=N)CC | 115 ± 3 |
| C=C[C@H](C)[C@H](C)[C@@]1(CC)C=N1 | 181 ± 3 |

| isomer | energy |
|---|---|
| N#CCCCCOP(=O)(O)O | 0 |
| N=C=CCCCOP(=O)(O)O | 109 ± 3 |
| N#CCCCC[OH+]P(=O)([O-])O | 117 ± 3 |
| N#CCCCC1OP1(O)(O)O | 175 ± 3 |

| isomer | energy |
|---|---|
| C/N=C/C(C)(C)C | 0 |
| CNC1CC1(C)C | 61 ± 2 |
| [CH2-]/[NH+]=C/C(C)(C)C | 155 ± 2 |

| isomer | energy |
|---|---|
| C/N=C\c1ccco1 | 0 |
| C=N/C=C1\CC=CO1 | 61 ± 2 |
| [CH2-]/[NH+]=C\c1ccco1 | 106 ± 2 |

| isomer | energy |
|---|---|
| CCC(=O)[C@@H](C)[C@@H](Cl)OC | 0 |
| CCC(=O)[C@H](Cl)[C@H](C)OC | 22 ± 3 |
| CC/C(O)=C(\Cl)C(C)OC | 47 ± 3 |
| [CH]O[C@@H](C)[C@@H](Cl)[C@@H](O)CC | 243 ± 3 |

| isomer | energy |
|---|---|
| COC1(C)CCCCN1O | 0 |
| COC1(C)CCCC[NH+]1[O-] | 66 ± 3 |
| COC(C)CCCCN=O | 104 ± 3 |

| isomer | energy |
|---|---|
| C=NCC(N)=O | 0 |
| NC1C=NCO1 | 49 ± 2 |
| C=NCC(=N)O | 53 ± 2 |
| C=N/C=C(\N)O | 74 ± 2 |

| isomer | energy |
|---|---|
| COc1ccc(CN=C=CCO)cc1 | 0 |
| COc1ccc(C/N=C\C2CO2)cc1 | 35 ± 4 |
| C=N[C@@H]([C@H]1C=C=CC=C1OC)[C@@H]1CO1 | 342 ± 4 |